[3,3] sigmatropic shift, calculated (gas phase, electronic energies; closed-shell steps only; machine-learned potential)

reaction energy, barrier in kJ/mol
C=C=C1CCC1C=S | C1#CCS/C=C/CC1 | -17 ± 2 | 67 ± 2
C=C=C(O)SC(=C)CCl | OC#CCCC(=S)CCl | +15 ± 3 | 114 ± 3
OC(O)=C=C1CC1N=S | C=c1cnsc1=C(O)O | -327 ± 9 | 60 ± 9
C=C1C=NCN1N | C=NC1C/C1=N\N | +149 ± 2 | 274 ± 9
CCC1=CCC(Cl)(N=O)C1 | C=CC1(CC)CC(Cl)=NO1 | -27 ± 3 | 181 ± 3
C=C(C)[C@H]1[C@@H](Br)CC(=C)N1O | CC1=CC(Br)C/C(=N/O)CC1 | -87 ± 3 | 149 ± 3